Calculated reactions, lowest barriers found (gas phase, no zero-point energy; reactants and products apart; closed-shell steps only; from a machine-learned potential, ±3 kJ/mol)

reaction, barrier, reaction energy (kJ/mol)
C[C@H](N)[C@@H](CO)C/C=C/N>>C=CCN.CC(N)/C=C\O,271,92
C[C@H](N)[C@@H](CO)C/C=C/N>>C[C@@H]1N[C@@H](CN)C[C@@H]1CO,278,-31
C[C@H](N)[C@@H](CO)C/C=C/N>>C[C@H](N)[C@@H](CO)CCC=N,288,2
C1CO1.CNC#CCO>>CNC1=C(CO)CCO1,231,-298